Isomers by computed energy, kcal/mol (gas phase, electronic energies; best shapes found)

| isomer | energy |
|---|---|
| CCC/C(=N/O)c1ccc(F)cc1 | 0.0 |
| CCC/C(=[NH+]/[O-])c1ccc(F)cc1 | 7.4 ± 0.9 |
| CCCC(N=O)c1ccc(F)cc1 | 17.2 ± 0.9 |
| CCC/C(N=O)=C1\C=CC(F)=CC1 | 41.2 ± 2.2 |

| isomer | energy |
|---|---|
| C=CBC[SiH3] | 0.0 |
| BC[SiH2]C=C | 6.1 ± 0.3 |
| C=CB(C)[SiH3] | 7.7 ± 0.3 |
| C=CB[SiH2]C | 10.4 ± 0.3 |
| [SiH3]C1BCC1 | 11.9 ± 0.3 |

| isomer | energy |
|---|---|
| N#C/C(N)=C\N[SiH3] | 0.0 |
| N=C=C(N)/C=N/[SiH3] | 27.0 ± 0.5 |
| N=C=C([NH-])/C=[NH+]/[SiH3] | 55.8 ± 2.1 |

| isomer | energy |
|---|---|
| CN(C)COP(=O)([O-])O | 0.0 |
| CN1COP([O-])(O)(O)C1 | 39.7 ± 0.6 |
| CN(C)C1OP1([O-])(O)O | 59.6 ± 0.7 |

| isomer | energy |
|---|---|
| C=C(C)CC1=NOC(C)C1 | 0.0 |
| C=C1CCCCC(N=O)C1 | 16.4 ± 0.7 |
| C=CCC1C=C(C)CON1 | 20.2 ± 0.7 |
| C=C(C)CC1C=CCON1 | 20.2 ± 0.7 |
| C=CC/C=N/OCC(=C)C | 27.9 ± 0.7 |
| C=CCC(CC(=C)C)N=O | 33.6 ± 0.7 |

| isomer | energy |
|---|---|
| CO/C(CCl)=N/O | 0.0 |
| COC(Cl)CN=O | 19.0 ± 0.5 |
| COC(CCl)N=O | 21.6 ± 0.5 |